Calculated barriers (gas phase, no zero-point energy; relative to separate molecules; closed-shell steps only)

Start: CC(=C=CN)N(C)C
→ CC(=C=C[NH-])[NH+](C)C: Ea = 171 ± 2 kJ/mol  ([1,5] hydrogen shift)
→ C/C(=C\C=N)N(C)C: Ea = 192 ± 3 kJ/mol  ([1,3] hydrogen shift)
→ C/C(=C/C=N)N(C)C: Ea = 210 ± 2 kJ/mol  ([1,3] hydrogen shift)
→ C=C(/[C-]=C\[NH3+])N(C)C: Ea = 226 ± 2 kJ/mol  ([1,5] hydrogen shift)
→ C#CC(C)(N)N(C)C: Ea = 267 ± 2 kJ/mol  ([1,3] shift of a group)
→ C/N=C(C)/C(C)=C\N: Ea = 305 ± 2 kJ/mol  ([1,3] shift of a group)
→ C.CN(C)C#CC=N: Ea = 362 ± 2 kJ/mol  (loss of methane)

* * *

Start: CCC1(F)CCC(=O)CS1
→ C/C=C1/CCC(=O)CS1.F: Ea = 217 ± 3 kJ/mol  (loss of hydrogen fluoride)
→ CCC1(F)CC=C(O)CS1: Ea = 291 ± 3 kJ/mol  ([1,3] hydrogen shift)
→ CCC1(F)CCC(O)=CS1: Ea = 292 ± 3 kJ/mol  ([1,3] hydrogen shift)
→ C/C=C(\F)CCC(=O)CS: Ea = 299 ± 3 kJ/mol
→ CCC1(CF)CC(=O)CS1: Ea = 375 ± 3 kJ/mol
→ CCC(F)(CC=C=O)SC: Ea = 400 ± 3 kJ/mol
→ CC1(F)CCC(=O)CSC1: Ea = 404 ± 3 kJ/mol

* * *

Start: CC=C=CC1=C(F)C1
→ C/C=C/C=C1C=C\1F: Ea = 211 ± 3 kJ/mol  ([1,5] hydrogen shift)
→ C=CC1=C[C@@]12C[C@@H]2F: Ea = 216 ± 2 kJ/mol
→ C=C(F)C#C/C=C\C: Ea = 274 ± 2 kJ/mol
→ C/C=C/C=C1C=C/1F: Ea = 349 ± 2 kJ/mol  ([1,5] hydrogen shift)

* * *

Start: C/C=C(\CC)CC(=N)F
→ C=C(CC)CC.N#CF: Ea = 254 ± 3 kJ/mol
→ CC[C@@H]1CC(F)=N[C@H]1C: Ea = 371 ± 3 kJ/mol
→ C/C=C(/C)CC.N#CF: Ea = 436 ± 3 kJ/mol

* * *

Start: CONC(O)=C=S
→ C=O.N=C(O)C=S: Ea = 85 ± 2 kJ/mol  (loss of formaldehyde)
→ C[O-].N=C(O)C#[S+]: Ea = 99 ± 9 kJ/mol  (dissociation)
→ CONC(=O)C=S: Ea = 136 ± 2 kJ/mol  ([1,3] hydrogen shift)
→ CO/N=C(\O)C=S: Ea = 171 ± 9 kJ/mol  ([1,3] hydrogen shift)

* * *

Start: CN(O)CN=O.CNCC1CN1
→ C=[N+](C)[O-].CNCC1CN1.N=O: Ea = 168 ± 9 kJ/mol

* * *

Start: O[C]C1=NS1
→ N#CC(O)=S: Ea = 50 ± 2 kJ/mol
→ OC1=NC1=S: Ea = 97 ± 9 kJ/mol  ([1,3] shift of a group)
→ O=CC1=NS1: Ea = 147 ± 2 kJ/mol  ([1,2] hydrogen shift)

* * *

Start: NCCC([SiH3])N=C=O
→ NCCC1[SiH2]N1C=O: Ea = 237 ± 2 kJ/mol
→ N#CO.NC/C=C/[SiH3]: Ea = 241 ± 2 kJ/mol
→ O=C1NCCC([SiH3])N1: Ea = 249 ± 2 kJ/mol
→ NCCC[SiH2]N=C=O: Ea = 254 ± 2 kJ/mol
→ N#CO.NCCC=[SiH2]: Ea = 307 ± 2 kJ/mol
→ N[C@@H]1C[C@@H]([SiH3])N=C1O: Ea = 343 ± 2 kJ/mol
→ NCCC1N=C(O)[SiH2]1: Ea = 351 ± 2 kJ/mol